Loss of carbon monoxide, calculated barrier and reaction energy (electronic energies, gas phase; products apart; closed-shell steps only; machine-learned potential, ±3 kJ/mol)

(barrier, reaction energy; kJ/mol)
O=C/C(Cl)=N/OCCl | Cl[C]NOCCl.[C-]#[O+] | 276 | 152
CC(C)C(N)CC=O | CC(C)C(C)N.[C-]#[O+] | 345 | -5
O=C(O)C[C@@H]1C[C@H]1B(O)O | OC[C@@H]1C[C@H]1B(O)O.[C-]#[O+] | 447 | 118
COCCC(N)CC(=O)O | COCCC(N)CO.[C-]#[O+] | 457 | 115